Isomers by computed energy, kJ/mol (gas phase, electronic energies; best shapes found; machine-learned potential, ±3 kJ/mol)

O=C1CCC(=O)C1=C(O)Cl  0
O=C(Cl)C1C(=O)CCC1=O  16
CCC(=O)C(=C=O)C(=O)Cl  44
C/C=C(\O)C(=C=O)C(=O)Cl  99
CC1O/C1=C(/C=O)C(=O)Cl  186

BN1NCOC1(F)CC#N  0
C=[NH+]N([BH2-]CC#N)C(=O)F  46
N#CC[BH2-][N+]1=C(F)OCN1  92
BN1NCOC1(F)N=C=C  131

CC1=C(F)C(Cl)=C(C)C1Cl  0
CC1=C(Cl)C(C)(F)C=C1Cl  1
CC1=C(Cl)C(F)C(C)=C1Cl  2
CC1=C(Cl)C(F)=CC1(C)Cl  4
CC1=C(Cl)C(C)C(F)=C1Cl  5

CNC(=CC=N)NC  0
C/N=C(/C=C\N)NC  6
CNC(=C=CN)NC  116

C=[NH+]/N=C(\[O-])OCC  0
C=[NH+]/N=C(/[O-])OCC  15
CCOC(=O)N1CN1  35

FCC1C=CNC=C1  0
FC[C@H]1[C@@H]2C=NC[C@@H]21  47
FC[C@H]1[C@H]2C=NC[C@H]21  50
FCC1=C[C@H]2N[C@H]2C1  75
C#CC(/C=C\N)CF  147
FCC1C=CN[C]C1  160